Calculated relative energies of isomers, eV (gas phase, electronic energies; best shapes found; ±0.02 eV)

isomer,energy
CC1CCSC(=O)S1,0.00
C/C=C/CSC(=O)S,0.66
CC(=S)CCSC=O,0.76
C=CC(C)SC(O)=S,0.87
C/C=C/CSC(O)=S,0.90
C/C=C\CSC(O)=S,0.94
C=CCCSC(O)=S,0.94
CC(CC=S)SC=O,1.02